[R]C#C with nitrone ([3+2] cycloaddition): computed barriers against R (electronic energies, gas phase; relative to separate molecules; lowest routes found; ±0.6 kcal/mol)

R = bromo: C#CBr.C=[N+](C)[O-] → CN1CC=C(Br)O1

barrier relative to R = H, reaction energy (kcal/mol)
- fluoromethyl  -4  -49
- cyano  -3  -45
- 2-furyl  -3  -48
- 2-thienyl  -2  -48
- methoxy  -2  -58
- 4-(trifluoromethyl)phenyl  -2  -48
- bromo  -1  -51
- vinyl  -1  -49
- H  0  -46
(R = H: 14 kcal/mol)